[1,4] shift of a group, calculated (gas phase, electronic energies; closed-shell steps only; ±0.6 kcal/mol)

reaction energy in kcal/mol
- CCCBC1=CNNC(O)S1 → CCC/[BH-]=C(\C=N)[S+]1NC1O: +27.4
- CC1=CC1C(=O)C#N → Cc1ccc([O-])c#[n+]1: -0.5
- C/C=C(\O)[BH2-][N+]1(Cl)CC1Br → C[C@@H]1C[C@@H](Br)N(Cl)[BH2-]C1=[OH+]: -36.3
- CC(C)(C)NC=[NH2+] → C[NH2+]/C=[NH+]\[C-](C)C: +59.8